Calculated reactions (electronic energies, gas phase; relative to separate molecules; ±0.8 kcal/mol)

product, barrier (kcal/mol)

CC[N+]1=CC[BH2-]1.O=C1CC2SN12
C/C=[N+]1/[BH2-]C[C@H]1[C@]1(O)C[C@@H]2SN21	45.1